Calculated start, saddle point and product (electronic energies, gas phase; machine-learned potential, ±3 kJ/mol)

C[C@@H]1C(=O)[C@@](C)(O)O[SiH2]N1C → CC(=O)C(=O)C(C)N(C)[SiH2]O

Reactant (Å):
C 2.42 -0.26 0.56
C 1.12 -0.07 -0.22
C 0.39 1.18 0.26
O 0.99 2.10 0.76
C -1.14 1.23 0.11
C -1.73 2.51 0.62
O -1.39 1.03 -1.26
O -1.66 0.16 0.88
Si -1.22 -1.39 0.52
N 0.29 -1.26 -0.26
C 0.74 -2.27 -1.19
H 2.19 -0.47 1.60
H 3.04 0.63 0.50
H 2.97 -1.11 0.15
H 1.38 0.18 -1.27
H -1.34 3.36 0.06
H -2.82 2.46 0.51
H -1.50 2.64 1.67
H -2.31 1.25 -1.43
H -1.25 -2.08 1.82
H -2.15 -2.08 -0.39
H 0.85 -1.85 -2.20
H 0.01 -3.08 -1.25
H 1.69 -2.71 -0.90

Transition state (Å), 187 kJ/mol above it:
C 2.45 -0.37 0.32
C 1.08 -0.10 -0.28
C 0.40 1.07 0.44
O 0.95 1.71 1.29
C -1.01 1.50 -0.04
C -1.64 2.59 0.75
O -1.21 1.43 -1.34
O -2.04 0.12 0.22
Si -1.22 -1.29 0.60
N 0.22 -1.28 -0.30
C 0.53 -2.22 -1.36
H 2.35 -0.64 1.37
H 3.08 0.51 0.26
H 2.93 -1.19 -0.21
H 1.19 0.25 -1.31
H -1.10 3.51 0.54
H -2.67 2.70 0.44
H -1.58 2.40 1.82
H -1.95 0.48 -0.92
H -0.99 -1.19 2.05
H -2.01 -2.47 0.23
H 0.51 -1.73 -2.34
H -0.21 -3.03 -1.36
H 1.51 -2.68 -1.22

Product (Å), at 6 kJ/mol:
C 2.37 -0.54 0.75
C 1.22 -0.12 -0.14
C 0.55 1.15 0.37
O 0.82 1.69 1.41
C -0.54 1.76 -0.54
C -1.46 2.74 0.11
O -0.56 1.47 -1.71
O -2.27 -0.47 0.90
Si -0.99 -1.50 0.87
N 0.21 -1.17 -0.30
C 0.13 -1.72 -1.65
H 2.02 -0.74 1.76
H 3.12 0.25 0.81
H 2.83 -1.44 0.35
H 1.59 0.12 -1.14
H -0.88 3.55 0.55
H -2.16 3.13 -0.63
H -2.00 2.25 0.92
H -2.89 -0.52 0.17
H -0.40 -1.33 2.20
H -1.46 -2.87 0.58
H -0.19 -0.97 -2.37
H -0.57 -2.55 -1.67
H 1.11 -2.10 -1.96

Changing bonds at start, saddle and product (Å; atoms numbered as listed): C5–O8 1.41, 1.75, 3.16; O7–H19 0.96, 1.27, 3.60; O8–H19 2.64, 1.20, 0.96


C=C(C)/C(=C\C=C\O)SC → CSC1=C(C)CC(O)C=C1 (ring closure (ring of 6))

Reactant (Å):
C -1.60 -1.79 -0.11
C -0.56 -1.14 0.40
C -0.23 -1.16 1.87
C 0.41 -0.42 -0.48
C 0.70 0.89 -0.40
C 0.04 1.89 0.43
C -1.26 1.88 0.74
O -1.80 2.85 1.54
S 1.17 -1.56 -1.58
C 2.32 -0.52 -2.49
H -1.80 -1.80 -1.17
H -2.27 -2.35 0.53
H -0.12 -0.15 2.26
H -1.01 -1.67 2.43
H 0.72 -1.68 2.02
H 1.50 1.27 -1.03
H 0.63 2.73 0.77
H -1.94 1.11 0.39
H -2.74 2.71 1.60
H 1.79 0.27 -3.02
H 3.08 -0.10 -1.84
H 2.80 -1.18 -3.22

Transition state (Å), 105 kJ/mol above it:
C -1.75 -0.66 0.38
C -0.43 -1.09 0.42
C 0.06 -2.06 1.45
C 0.46 -0.48 -0.49
C 0.30 0.86 -0.86
C -0.59 1.78 -0.29
C -1.82 1.54 0.34
O -2.07 2.38 1.40
S 1.93 -1.39 -0.86
C 2.98 -0.20 -1.70
H -2.17 -0.50 -0.60
H -2.45 -1.00 1.13
H 0.94 -1.69 1.97
H -0.73 -2.26 2.18
H 0.33 -3.01 0.99
H 1.11 1.31 -1.41
H -0.20 2.79 -0.15
H -2.70 1.26 -0.21
H -3.02 2.42 1.56
H 2.53 0.14 -2.63
H 3.22 0.65 -1.06
H 3.90 -0.74 -1.93

Product (Å), at -81 kJ/mol:
C -1.77 -0.31 0.15
C -0.41 -0.94 0.24
C -0.27 -2.10 1.17
C 0.57 -0.45 -0.55
C 0.30 0.69 -1.43
C -0.79 1.45 -1.30
C -1.77 1.17 -0.20
O -1.40 1.99 0.91
S 2.17 -1.19 -0.66
C 3.18 0.22 -0.15
H -2.35 -0.85 -0.61
H -2.31 -0.46 1.10
H 0.75 -2.49 1.18
H -0.55 -1.81 2.18
H -0.94 -2.91 0.87
H 1.03 0.91 -2.20
H -0.95 2.32 -1.93
H -2.78 1.45 -0.53
H -2.09 1.93 1.57
H 3.01 1.08 -0.79
H 2.98 0.48 0.89
H 4.22 -0.09 -0.24

Changing bonds at start, saddle and product (Å; atoms numbered as listed): C1–C7 3.78, 2.20, 1.52


C=CC1(C)C(=C)ONC1=S → C#C.Cc1o[nH]c(=S)c1C (loss of acetylene)

Reactant (Å):
C 2.17 -0.70 0.20
C 0.94 -1.15 -0.00
C -0.32 -0.31 -0.00
C -1.26 -0.78 1.10
C -0.05 1.17 0.03
C 0.25 1.96 1.05
O -0.15 1.70 -1.25
N -0.84 0.72 -1.98
C -0.96 -0.46 -1.38
S -1.65 -1.80 -2.04
H 2.38 0.35 0.39
H 3.01 -1.39 0.20
H 0.75 -2.20 -0.20
H -1.50 -1.83 0.94
H -0.78 -0.67 2.07
H -2.19 -0.21 1.10
H 0.37 1.54 2.04
H 0.40 3.02 0.92
H -0.96 0.94 -2.95

Transition state (Å), 244 kJ/mol above it:
C 2.10 -0.55 0.30
C 1.13 -1.17 -0.19
C -0.71 -0.17 0.00
C -1.23 -0.91 1.19
C -0.20 1.13 -0.01
C 0.69 1.67 0.92
O -0.20 1.64 -1.28
N -0.96 0.74 -2.03
C -1.23 -0.40 -1.35
S -1.92 -1.75 -1.99
H 1.62 0.72 0.71
H 3.14 -0.66 0.52
H 0.68 -2.02 -0.68
H -1.24 -1.98 0.99
H -0.61 -0.73 2.07
H -2.25 -0.61 1.41
H 0.45 1.50 1.96
H 1.12 2.64 0.70
H -0.77 0.79 -3.01

Product (Å), at 65 kJ/mol:
C 2.03 -0.98 -3.82
C 1.07 -1.62 -3.50
C -0.82 -0.06 0.92
C -1.68 -0.60 2.01
C 0.10 0.93 0.96
C 0.58 1.85 2.02
O 0.69 1.12 -0.25
N 0.04 0.24 -1.10
C -0.81 -0.57 -0.43
S -1.64 -1.85 -1.08
H 1.66 1.80 2.11
H 2.89 -0.44 -4.14
H 0.20 -2.14 -3.16
H -1.50 -1.66 2.13
H -1.49 -0.10 2.96
H -2.73 -0.47 1.75
H 0.14 1.57 2.98
H 0.30 2.87 1.80
H 0.59 -0.02 -1.91

Changing bonds at start, saddle and product (Å; atoms numbered as listed): C1–H11 1.08, 1.42, 6.56; C2–C3 1.52, 2.10, 5.05; C6–H11 2.75, 1.35, 1.09